Calculated reaction path (gas phase, electronic energies; machine-learned potential, ±0.6 kcal/mol)

CC=C=C(CC)/N=C(/F)NS → C\C=C/C(CC)=N\C(F)=[NH+]/[S-] ([1,6] hydrogen shift)

Start (Å)
C -1.750 -2.423 1.527
C -1.406 -1.570 0.338
C -0.578 -0.556 0.365
C 0.262 0.452 0.455
C -0.167 1.849 0.810
C 0.183 2.861 -0.276
N 1.664 0.283 0.366
C 2.224 -0.352 -0.555
F 3.528 -0.634 -0.417
N 1.782 -0.883 -1.747
S 0.645 -0.108 -2.730
H -1.496 -3.466 1.336
H -2.819 -2.380 1.734
H -1.210 -2.089 2.409
H -1.892 -1.829 -0.602
H 0.340 2.121 1.738
H -1.238 1.848 1.002
H -0.087 3.868 0.042
H -0.346 2.640 -1.202
H 1.252 2.847 -0.484
H 2.479 -1.414 -2.240
H -0.436 -0.808 -2.355

Saddle point (Å), 10 kcal/mol above the start
C -1.656 -2.140 1.106
C -1.318 -1.450 -0.184
C -0.455 -0.454 -0.299
C 0.366 0.409 0.382
C -0.182 1.681 0.965
C -0.456 2.722 -0.119
N 1.715 0.258 0.454
C 2.391 -0.517 -0.316
F 3.537 -1.004 0.173
N 2.208 -0.895 -1.583
S 1.156 -0.155 -2.689
H -1.427 -3.204 1.046
H -2.722 -2.052 1.317
H -1.098 -1.711 1.936
H -1.814 -1.818 -1.076
H 0.553 2.058 1.675
H -1.106 1.458 1.501
H -0.803 3.654 0.326
H -1.222 2.365 -0.806
H 0.445 2.929 -0.695
H 2.806 -1.633 -1.919
H 0.018 -0.244 -1.682

Product (Å), -9 kcal/mol from the start
C -1.470 -1.698 1.458
C -1.324 -1.454 -0.010
C -0.498 -0.575 -0.586
C 0.395 0.327 0.173
C -0.198 1.496 0.891
C -0.595 2.568 -0.130
N 1.673 0.182 0.209
C 2.309 -0.722 -0.565
F 3.103 -1.562 0.085
N 2.389 -0.749 -1.855
S 1.593 0.228 -3.013
H -1.251 -2.741 1.688
H -2.494 -1.509 1.784
H -0.798 -1.079 2.048
H -1.923 -2.076 -0.664
H 0.534 1.886 1.593
H -1.085 1.169 1.436
H -1.040 3.420 0.379
H -1.317 2.177 -0.844
H 0.278 2.904 -0.685
H 3.054 -1.426 -2.208
H -0.403 -0.505 -1.669

Bond lengths, start to saddle to product (Å; atoms in order): S11–H22 1.34, 1.52, 2.52; C3–H22 2.73, 1.48, 1.09


S=C1OCCC2=C1CC2 → C=C1CCOC(=S)C1=C (ring opening)

Start (Å)
S 0.252 -1.703 -2.860
C 0.453 -1.061 -1.379
O 1.606 -1.245 -0.694
C 1.622 -0.966 0.724
C 1.095 0.415 1.100
C -0.188 0.547 0.369
C -0.483 -0.180 -0.719
C -1.826 0.470 -0.949
C -1.482 1.330 0.324
H 1.016 -1.729 1.216
H 2.662 -1.100 1.007
H 0.976 0.465 2.183
H 1.793 1.204 0.809
H -1.910 1.038 -1.873
H -2.690 -0.182 -0.842
H -2.148 1.190 1.175
H -1.373 2.397 0.128

Saddle point (Å), 34 kcal/mol above the start
S 0.440 -1.271 -3.033
C 0.528 -0.845 -1.464
O 1.651 -1.061 -0.746
C 1.534 -1.013 0.693
C 0.992 0.315 1.199
C -0.216 0.609 0.378
C -0.508 -0.139 -0.733
C -1.884 0.110 -1.031
C -1.235 1.603 0.436
H 0.871 -1.823 1.001
H 2.538 -1.215 1.051
H 0.762 0.231 2.264
H 1.732 1.109 1.088
H -2.244 0.227 -2.048
H -2.612 -0.191 -0.295
H -1.636 1.982 1.372
H -1.339 2.262 -0.412

Product (Å), -7 kcal/mol from the start
S 0.695 -0.751 -3.146
C 0.582 -0.614 -1.529
O 1.603 -1.004 -0.753
C 1.369 -1.033 0.666
C 0.947 0.336 1.142
C -0.305 0.746 0.405
C -0.591 -0.044 -0.813
C -1.831 -0.301 -1.250
C -1.078 1.762 0.799
H 0.603 -1.782 0.880
H 2.312 -1.355 1.097
H 0.774 0.327 2.218
H 1.756 1.042 0.940
H -1.984 -0.873 -2.154
H -2.694 0.049 -0.701
H -0.858 2.309 1.705
H -1.931 2.078 0.217

Changing bonds at start, saddle and product (Å; atoms numbered as listed): C8–C9 1.58, 2.19, 3.00


C=NC(F)C1(C)CC1 → C/N=C\F.C=C1CC1

Start (Å)
C 1.024 1.433 2.128
N 0.651 1.449 0.916
C 0.985 0.345 0.069
F 1.800 -0.597 0.704
C -0.252 -0.348 -0.428
C -1.144 -0.928 0.637
C -0.873 0.234 -1.661
C -0.113 -1.064 -1.739
H 1.599 0.623 2.568
H 0.752 2.276 2.754
H 1.565 0.736 -0.768
H -1.986 -1.444 0.177
H -0.601 -1.645 1.250
H -1.539 -0.145 1.284
H -1.949 0.200 -1.730
H -0.418 1.114 -2.092
H -0.678 -1.976 -1.868
H 0.853 -1.055 -2.222

Saddle point (Å), 65 kcal/mol above the start
C 0.469 1.038 2.034
N 0.872 1.421 0.759
C 1.218 0.416 0.000
F 1.864 -0.675 0.561
C -0.387 -0.396 -0.478
C -1.074 -0.849 0.641
C -0.896 0.187 -1.738
C -0.070 -1.094 -1.759
H 1.165 0.418 2.598
H 0.084 1.867 2.620
H 1.649 0.629 -0.972
H -2.023 -0.416 0.926
H -0.764 -1.756 1.142
H -0.404 0.288 1.803
H -1.954 0.112 -1.944
H -0.419 1.082 -2.112
H -0.582 -2.025 -1.949
H 0.933 -1.039 -2.156

Product (Å), +32 kcal/mol from the start
C 0.909 1.343 1.519
N 1.259 1.544 0.122
C 2.222 0.937 -0.379
F 3.013 0.058 0.278
C -1.384 -1.059 -0.252
C -1.816 -1.418 0.943
C -1.401 -0.087 -1.346
C -0.548 -1.363 -1.414
H 1.523 0.599 2.022
H 1.006 2.299 2.030
H 2.535 1.041 -1.409
H -2.522 -0.805 1.486
H -1.482 -2.336 1.405
H -0.134 1.042 1.567
H -2.275 -0.041 -1.980
H -0.876 0.848 -1.205
H -0.871 -2.144 -2.088
H 0.524 -1.251 -1.323

Bond lengths, start to saddle to product (Å; atoms in order): C3–C5 1.50, 1.86, 4.12; C6–H14 1.09, 1.76, 3.04; C1–H14 3.13, 1.17, 1.09